Calculated relative energies of isomers, kcal/mol (gas phase, no zero-point energy; best shapes found; machine-learned potential)

isomer,energy
C=NC(=O)/C=C(/O)Cl,0.0
OC#C/C(O)=N\CCl,26.9 ± 0.6
OC/N=C(/O)C#CCl,27.8 ± 0.6
C=NC(O)=C=C(O)Cl,30.7 ± 0.6

isomer,energy
CN(N)/C(=C/N)CCC=O,0.0
C=COC(N)C(=C)N(C)N,15.5 ± 0.7
C=C([C@@H]1N[C@@H](C)O1)N(C)N,19.9 ± 0.7

isomer,energy
COCC1CNCN1C,0.0
C=NCC(COC)NC,11.6 ± 0.6
C=NCN(C)CCOC,16.3 ± 0.6

isomer,energy
CC(C)(C=O)P(F)ON,0.0
C=C(C)C(O)P(F)ON,13.6 ± 0.6
CC1(C)OC1P(F)ON,19.4 ± 0.6
CC(C)(O)C#P(F)ON,68.5 ± 0.7

isomer,energy
CC1=C(F)C(C)C(=O)CPO1,0.0
C=PO/C(C)=C(/F)C(C)C=O,20.3 ± 0.8
C=C=C(F)C(C)C(=O)CPO,27.2 ± 0.8
CC1=[O+][P-]CC(=O)[C@@H](C)[C@@H]1F,27.4 ± 0.8

isomer,energy
C[Si](C)(N)S,0.0
C[Si](C)([NH3+])[S-],12.3 ± 0.3
C[SiH](N)CS,30.6 ± 0.3
[CH2-][Si](C)([NH3+])S,56.6 ± 0.4